Calculated reactions, lowest barriers found (gas phase, no zero-point energy; reactants and products apart; from a machine-learned potential)

Start: FB(F)F.NCCC(=O)F

| product | barrier (kcal/mol) | reaction energy (kcal/mol) |
|---|---|---|
| F[B-](F)(F)OC1(F)CC[NH2+]1 | 6.9 ± 0.7 | 0.1 ± 0.7 |
| NCCC(F)(F)OB(F)F | 23.2 ± 0.7 | 3.9 ± 0.7 |

Start: CS.N#CCCC(=O)F

| product | barrier (kcal/mol) | reaction energy (kcal/mol) |
|---|---|---|
| CSC(O)(F)CCC#N | 39.6 ± 0.7 | -3.0 ± 0.6 |
| CSC(=N)CCC(=O)F | 49.2 ± 0.6 | -10.7 ± 0.6 |
| CSN[C]CCC(=O)F | 59.4 ± 0.6 | 43.6 ± 0.6 |
| CCC#N.CSC(=O)F | 75.5 ± 0.6 | -3.3 ± 0.6 |

Start: C=CN(C)C.CCCC(=O)F

| product | barrier (kcal/mol) | reaction energy (kcal/mol) |
|---|---|---|
| CC/C=C(\F)OC(C)N(C)C | 31.2 ± 0.8 | 9.8 ± 0.8 |
| CC/C=C(/F)OCCN(C)C | 55.3 ± 0.8 | 16.4 ± 0.8 |
| CCCC(=O)C(CF)N(C)C | 61.4 ± 0.8 | -1.7 ± 0.8 |

Start: C/C(C=C1COC1)=N/F

| product | barrier (kcal/mol) | reaction energy (kcal/mol) |
|---|---|---|
| C/C(=C/C1=COC1)NF | 50.5 ± 0.6 | 12.6 ± 0.6 |
| CC1=NC1C1(F)COC1 | 55.8 ± 0.7 | -18.0 ± 0.6 |
| C/C(=C\C1=COC1)NF | 85.3 ± 2.1 | 12.7 ± 0.6 |